Lowest calculated barriers found (electronic energies, gas phase; reactants and products apart; closed-shell steps only; from a machine-learned potential)

{
 "reactant": "C=CC(=O)BCCCN",
 "reactions_kcal_mol": [
  {
   "product": "C=C[BH-](C#[O+])CCCN",
   "barrier": 18.8,
   "reaction_energy": -10.2,
   "error": 0.6,
   "type": "[1,2] shift of a group"
  },
  {
   "product": "C/C=C1/BO1.C=CCN",
   "barrier": 69.8,
   "reaction_energy": 19.3,
   "error": 0.6
  }
 ]
}

---

{
 "reactant": "O=NOCCCl",
 "reactions_kcal_mol": [
  {
   "product": "N=O.O=CCCl",
   "barrier": 41.9,
   "reaction_energy": 14.5,
   "error": 0.4
  },
  {
   "product": "C=CCl.O=NO",
   "barrier": 61.4,
   "reaction_energy": 16.9,
   "error": 0.4
  },
  {
   "product": "CC=O.O=NCl",
   "barrier": 62.5,
   "reaction_energy": 3.7,
   "error": 0.4,
   "type": "loss of acetaldehyde"
  },
  {
   "product": "C=CON=O.Cl",
   "barrier": 66.5,
   "reaction_energy": 16.8,
   "error": 0.4,
   "type": "loss of hydrogen chloride"
  },
  {
   "product": "C1CO1.O=NCl",
   "barrier": 75.4,
   "reaction_energy": 30.0,
   "error": 0.5
  }
 ]
}

---

{
 "reactant": "C/C=C(/C)C=O.ClC1(Br)CC1",
 "reactions_kcal_mol": [
  {
   "product": "C/C(=C/O)[C@H](C)[C@@H]1C[C@@]1(Cl)Br",
   "barrier": 52.0,
   "reaction_energy": -13.0,
   "error": 0.8,
   "type": "addition"
  },
  {
   "product": "C[C@@H]([C@@H](C)C=O)[C@H]1C[C@@]1(Cl)Br",
   "barrier": 80.8,
   "reaction_energy": -21.1,
   "error": 0.8,
   "type": "addition"
  }
 ]
}

---

{
 "reactant": "C#C/C=N/SC(C)(C)C",
 "reactions_kcal_mol": [
  {
   "product": "C#CCN=S.C=C(C)C",
   "barrier": 61.2,
   "reaction_energy": 48.1,
   "error": 2.1
  },
  {
   "product": "C#C/C=N/S.C=C(C)C",
   "barrier": 66.9,
   "reaction_energy": 27.5,
   "error": 0.6
  },
  {
   "product": "CC1(C)CC=C=CNS1",
   "barrier": 87.6,
   "reaction_energy": 2.9,
   "error": 0.6
  }
 ]
}

---

{
 "reactant": "C=CC(N)/C=N/O",
 "reactions_kcal_mol": [
  {
   "product": "C=CC(N)/C=[NH+]/[O-]",
   "barrier": 59.0,
   "reaction_energy": 11.4,
   "error": 0.5,
   "type": "[1,2] hydrogen shift"
  },
  {
   "product": "C=CC(N)C#N.O",
   "barrier": 61.4,
   "reaction_energy": -30.9,
   "error": 0.5,
   "type": "loss of water"
  },
  {
   "product": "C=CC([NH3+])/[C-]=N/O",
   "barrier": 65.2,
   "reaction_energy": 63.0,
   "error": 0.5,
   "type": "[1,3] hydrogen shift"
  },
  {
   "product": "C=C/C=C/N=O.N",
   "barrier": 68.8,
   "reaction_energy": 22.3,
   "error": 0.5,
   "type": "loss of ammonia"
  },
  {
   "product": "C=C/C=C\\N=O.N",
   "barrier": 70.6,
   "reaction_energy": 23.4,
   "error": 0.5,
   "type": "loss of ammonia"
  },
  {
   "product": "C#C.N/C=C\\NO",
   "barrier": 75.3,
   "reaction_energy": 49.2,
   "error": 0.5,
   "type": "loss of acetylene"
  }
 ]
}

---

{
 "reactant": "C[C@H]1C[C@H](Cl)/C1=C\\F",
 "reactions_kcal_mol": [
  {
   "product": "C[C@H]1CC=C1[C@H](F)Cl",
   "barrier": 51.5,
   "reaction_energy": 0.7,
   "error": 0.6,
   "type": "[1,3] shift of a group"
  },
  {
   "product": "CC1C=C/C1=C\\F.Cl",
   "barrier": 57.5,
   "reaction_energy": 20.5,
   "error": 0.6,
   "type": "loss of hydrogen chloride"
  },
  {
   "product": "C[C@@H]1C=C(F)[C@@H](Cl)C1",
   "barrier": 106.4,
   "reaction_energy": -23.8,
   "error": 0.6
  }
 ]
}

---

{
 "reactant": "C=C1CC=N[SiH2]C1(C)N",
 "reactions_kcal_mol": [
  {
   "product": "C=C1C[C@H]2N[SiH2][C@]1(C)N2",
   "barrier": 53.1,
   "reaction_energy": -4.6,
   "error": 0.6
  },
  {
   "product": "C=C1CC=N[Si@H](N)[C@@H]1C",
   "barrier": 63.5,
   "reaction_energy": -33.0,
   "error": 0.7
  },
  {
   "product": "[C-]#[N+][SiH2]C(C)(N)C(=C)C",
   "barrier": 75.4,
   "reaction_energy": 7.7,
   "error": 0.6
  },
  {
   "product": "C[C@]12CC=N[SiH2][C@@]1(C)N2",
   "barrier": 75.8,
   "reaction_energy": 7.2,
   "error": 0.7
  },
  {
   "product": "C=CC/C=N\\[SiH2]C(C)=N",
   "barrier": 102.1,
   "reaction_energy": 17.3,
   "error": 0.7
  }
 ]
}

---

{
 "reactant": "C=CC(O)Cl.CC1=C(CO)C1",
 "reactions_kcal_mol": [
  {
   "product": "C[C@]1(C/C=C(/O)Cl)C[C@@H]1CO",
   "barrier": 24.9,
   "reaction_energy": -47.7,
   "error": 0.8,
   "type": "addition"
  },
  {
   "product": "C[C@]1(CC[C@@H](O)Cl)C/C1=C\\O",
   "barrier": 26.1,
   "reaction_energy": -43.9,
   "error": 0.8,
   "type": "addition"
  },
  {
   "product": "C=C1C[C@]1(CO)[C@H](C)[C@H](O)Cl",
   "barrier": 30.0,
   "reaction_energy": -39.3,
   "error": 0.8,
   "type": "addition"
  },
  {
   "product": "C=C1C[C@]1(CO)[C@@H](C)[C@H](O)Cl",
   "barrier": 33.0,
   "reaction_energy": -40.0,
   "error": 0.8,
   "type": "addition"
  }
 ]
}